Easiest reactions found, calculated (gas phase, no zero-point energy; products apart; closed-shell steps only)

product, barrier, reaction energy (kcal/mol)

COCC(F)OC
CO/C=C\OC.F	56.5 ± 0.5	20.7 ± 0.5  (loss of hydrogen fluoride)
CO/C=C/OC.F	57.9 ± 0.5	19.4 ± 0.5  (loss of hydrogen fluoride)
CF.COCC=O	82.3 ± 0.5	15.3 ± 0.5  (loss of fluoromethane)
CO.CO/C=C\F	84.7 ± 0.5	26.5 ± 0.5  (loss of methanol)
C.COC(F)C=O	88.3 ± 2.1	3.3 ± 0.5  (loss of methane)

* * *

CO[C@H]1C[Si@H](F)CC1=N
C=O.NC1=CC[SiH](F)C1	54.1 ± 0.7	11.9 ± 0.6  (loss of formaldehyde)
CO.N=C1C=C[SiH](F)C1	62.8 ± 0.6	13.1 ± 0.6  (loss of methanol)
CO[C@H]1C[Si@H](F)C=C1N	66.5 ± 0.6	-5.7 ± 0.6  ([1,3] hydrogen shift)
C[OH+][CH-]C[SiH](F)CC#N	75.5 ± 0.6	73.8 ± 0.6
COC(C)C(=N)/C=[SiH]\F	85.8 ± 0.6	43.3 ± 0.6
C=[Si](F)CC(C=N)OC	92.6 ± 0.6	42.4 ± 0.6
COCC[SiH](F)CC#N	97.5 ± 0.6	-2.0 ± 0.6